Addition, calculated (gas phase, no zero-point energy; relative to separate molecules; closed-shell steps only)

barrier, reaction energy in kcal/mol
CS.OCc1ccco1 → CSC1CC=C(CO)O1: 50.0 ± 0.6, -7.7 ± 0.6
OB(O)c1ccco1.c1ccoc1 → OB(O)[C@@H]1C=C[C@@H](c2ccco2)O1: 56.9 ± 0.9, -0.2 ± 0.9
C=CC(=C)OC.CP(C)C=O → C=C(/C=C\C(O)P(C)C)OC: 75.5 ± 0.8, -14.2 ± 0.8
C=C/C=C/OC.Sc1ccco1 → CO/C=C/C(C)Sc1ccco1: 32.3 ± 2.2, -23.0 ± 0.8
CO.O=Cc1ccncc1 → COC1C=NC=C/C1=C/O: 37.0 ± 0.8, 17.2 ± 0.7
P.c1coc(-c2cccs2)c1 → P[C@@H]1C=C[C@@H](c2ccco2)S1: 50.6 ± 0.8, -0.1 ± 0.8
C=CC(=C)C.O=CCF → C=CC(C)(C)O/C=C/F: 37.1 ± 0.6, -4.0 ± 0.6
CS.Nc1ccco1 → CS[C@@H]1C=C[C@@H](N)O1: 39.3 ± 0.6, -4.4 ± 0.6
Br.CC(C)c1ccco1 → CC(C)[C@@H]1OC=C[C@H]1Br: 27.4 ± 0.7, -2.7 ± 0.7
C=C(C)C=O.[SiH4] → CC(C)=CO[SiH3]: 30.4 ± 0.5, -41.1 ± 0.4
Cl.O=Cc1cccs1 → O=C[C@@H]1SC=C[C@H]1Cl: 42.0 ± 0.6, 6.8 ± 0.6
Cl.c1ccc(-c2ccco2)cc1 → ClC1C=C(c2ccccc2)OC1: 28.9 ± 0.9, -1.1 ± 0.8
CC(=O)OC=O.c1c[nH]cn1 → C[C@@](O)(OC=O)[C@@H]1C=NC=N1: 45.5 ± 0.8, 4.6 ± 0.8
N=CC(N)(O)F.O[SiH2]S → N[C@@](O)(F)CN[Si@@H](O)S: 33.5 ± 0.6, -47.6 ± 0.6
OB(O)c1ccco1.S → OB(O)C1=CC(S)CO1: 51.7 ± 0.8, 1.2 ± 0.6
C#N.Fc1ccc(-c2ccco2)cc1 → N#C[C@@H]1C=C[C@@H](c2ccc(F)cc2)O1: 45.6 ± 1.0, -0.7 ± 1.0
O=CC(F)(F)F.Oc1ccccc1 → O=C1C=CC=CC1OCC(F)(F)F: 50.7 ± 0.9, 8.8 ± 0.9
Br.O=C[N+](=O)[O-] → O=[N+]([O-])C(O)Br: 34.7 ± 0.4, -13.8 ± 0.5
C=CC=C.O=Cc1ccco1 → C=CC(=C)C1(C=O)C=CCO1: 62.2 ± 0.5, 0.2 ± 0.4
OCc1ccco1.[SiH4] → OC[C@@H]1C=C[C@@H]([SiH3])O1: 37.5 ± 0.6, -7.3 ± 0.6
C=COC.CS(=O)c1ccco1 → [CH2-][S+](OC(C)OC)c1ccco1: 52.8 ± 0.8, 7.8 ± 0.8
CBC.FCc1ccco1 → CB(C)C1C=C(CF)OC1: 14.6 ± 0.7, -14.7 ± 0.7
C=O.O → OCO: 35.6 ± 0.2, -14.0 ± 0.2
BC.N#CCC=O → CBN=CCC=O: 5.9 ± 0.5, -39.3 ± 0.5
C=COC.CC(C)C=O → COC(C)C(=O)C(C)C: 58.7 ± 0.4, -26.2 ± 0.4